[R]C1C=CCC1 with vinyl alcohol (addition): calculated barriers for 11 substituents R (electronic energies, gas phase; relative to separate molecules; lowest routes found; ±0.5 kcal/mol)

R = acetamido: C=CO.CC(=O)NC1C=CCC1 → CC(=O)N[C@H]1CCC[C@@H]1CC=O

barrier, kcal/mol
C1=CCCC1.C=CO → O=CCC1CCCC1: 27
C=CO.NC1C=CCC1 → N[C@H]1CCC[C@@H]1CC=O: 28
C#CC1C=CCC1.C=CO → C#C[C@H]1CCC[C@@H]1CC=O: 28
C=CO.OCCC1C=CCC1 → O=CC[C@H]1CCC[C@@H]1CCO: 28
C=CO.FC1C=CCC1 → O=CC[C@H]1CCC[C@@H]1F: 28
C=CO.FC(F)(F)OC1C=CCC1 → O=CC[C@H]1CCC[C@@H]1OC(F)(F)F: 29
C=CO.OCC1C=CCC1 → O=CC[C@H]1CCC[C@@H]1CO: 29
C=CO.CC(=O)NC1C=CCC1 → CC(=O)N[C@H]1CCC[C@@H]1CC=O: 30
C=CC1C=CCC1.C=CO → C=C[C@H]1CCC[C@@H]1CC=O: 30
C1=CC(c2cccs2)CC1.C=CO → O=CC[C@H]1CCC[C@@H]1c1cccs1: 33
C1=CC(C2CC2)CC1.C=CO → O=CC[C@H]1CCC[C@@H]1C1CC1: 33